Computed reactant, transition state and product (gas phase, electronic energies; ±3 kJ/mol)

N=C1CC(N)=C=CC1CO → N=C1C=CC(CO)C(=N)C1 ([1,3] hydrogen shift)

Start (Å)
N -0.307 2.150 0.318
C -0.046 0.938 0.038
C 0.828 0.485 -1.134
C 0.000 -0.582 -1.802
N -0.594 -0.288 -2.998
C -0.273 -1.621 -0.985
C -0.416 -1.527 0.336
C -0.660 -0.149 0.924
C -0.069 -0.038 2.319
O 1.331 -0.268 2.205
H 0.165 2.781 -0.327
H 1.754 0.069 -0.743
H 1.051 1.335 -1.779
H -0.072 0.272 -3.648
H -1.133 -1.022 -3.421
H -0.257 -2.353 1.019
H -1.726 0.071 1.008
H -0.272 0.959 2.711
H -0.530 -0.785 2.972
H 1.735 -0.100 3.057

Saddle point (Å), 118 kJ/mol above the start
N -0.803 2.306 0.460
C -0.373 1.151 0.142
C 0.535 0.868 -1.036
C 0.117 -0.396 -1.693
N 0.275 -0.778 -2.923
C -0.558 -1.503 -1.046
C -0.958 -1.311 0.225
C -0.762 -0.029 1.006
C 0.251 -0.200 2.135
O 1.542 -0.379 1.561
H -0.460 3.010 -0.194
H 1.537 0.696 -0.632
H 0.571 1.718 -1.720
H 0.678 -0.202 -3.655
H -0.281 -1.829 -2.588
H -1.468 -2.100 0.770
H -1.703 0.246 1.487
H 0.233 0.693 2.765
H -0.028 -1.068 2.737
H 2.162 -0.569 2.265

Product (Å), -175 kJ/mol from the start
N -0.831 2.281 0.368
C -0.362 1.135 0.074
C 0.560 0.831 -1.076
C 0.118 -0.377 -1.871
N 0.299 -0.534 -3.126
C -0.521 -1.451 -1.109
C -0.882 -1.306 0.171
C -0.736 -0.035 0.954
C 0.251 -0.189 2.107
O 1.541 -0.434 1.568
H -0.500 2.983 -0.293
H 1.536 0.589 -0.646
H 0.667 1.698 -1.727
H 0.753 0.287 -3.526
H -0.686 -2.379 -1.639
H -1.332 -2.142 0.693
H -1.697 0.214 1.412
H 0.243 0.731 2.696
H -0.070 -1.020 2.743
H 2.156 -0.558 2.293

Changing bonds at start, saddle and product (Å; atoms numbered as listed): N5–H15 1.00, 1.24, 2.57; C6–H15 2.65, 1.60, 1.08